Calculated relative energies of isomers, eV (electronic energies, gas phase; best shapes found)

CC(C)CNC=S  0.00
C[C@H]1CN[C@@H](S)C1  0.17 ± 0.02
CCC(C)SC=N  0.30 ± 0.02
CC(C)C/N=C/S  0.47 ± 0.02
C[C@H]1C[NH2+][C@@H]([S-])C1  0.93 ± 0.02

C=C(CF)C(=S)OC  0.00
COC(=S)/C(C)=C\F  0.04 ± 0.02
COC(=S)/C=C\CF  0.06 ± 0.02
COC(F)CC=C=S  0.44 ± 0.02
COC(=S)[C@H]1C[C@H]1F  0.44 ± 0.02
CO/C(S)=C1\CC1F  1.56 ± 0.02

C/C(=[NH+]/O)C1CCC1  0.00
CCC/C=C(\C)N=[OH+]  1.11 ± 0.02
C/C(=N/[OH2+])C1CCC1  1.17 ± 0.02

O=C(OCO)SC(=S)Br  0.00
O=C(Br)SC(=S)OCO  0.04 ± 0.03
O=C(OC(=S)Br)SCO  0.16 ± 0.03
OCOC(=S)OC(=S)Br  0.72 ± 0.03

C=C(CCN)N(C)C  0.00
CN(C)[C@]1(C)C[C@@H]1N  0.36 ± 0.02
CN(C)C1(C)CCN1  0.36 ± 0.02
C=C([CH-]CN)[NH+](C)C  2.42 ± 0.02

CC[C@]1(F)C[C@H]2CC[C@@H]1O2  0.00
CC[C@]1(F)CC=CC[C@@H]1O  0.08 ± 0.03
CC[C@@]1(F)C=CC[C@@H](O)C1  0.10 ± 0.03
CC[C@]1(F)C=CCC[C@@H]1O  0.11 ± 0.03
CC[C@@H]1OC=C[C@@]1(F)CC  0.43 ± 0.03

O=C(O)C(O)O  0.00
O=CC(O)(O)O  0.50 ± 0.01
OC1OC1(O)O  1.28 ± 0.01

CC1=CS[C@](C)([C@@H](C)F)C=C1  0.00
C/C(C=S)=C/C=C(\C)C(C)F  0.68 ± 0.03
CC1=C[C@H]2[C@@H]1S[C@]2(C)[C@@H](C)F  1.07 ± 0.03
CC1=C[C@@H](C(=S)[C@@H](C)F)[C@H]1C  1.22 ± 0.03
C=C(S[C@H]1C=C[C@@H]1C)[C@@H](C)F  1.60 ± 0.03

C[C@H]1C[C@](N)(F)N=C1CN  0.00
C[C@H]1C[C@](N)(F)N/C1=C/N  0.28 ± 0.03
CC(CC(=N)F)C(=N)CN  0.48 ± 0.03
CC(C)/C(CN)=N\C(=N)F  0.75 ± 0.03

CCC1=C(S)CCC1  0.00
SC1CCCC12CC2  0.57 ± 0.02
C=C/C(CC)=C(\C)S  0.68 ± 0.02
CCC1(C(C)=S)CC1  0.87 ± 0.02
C=C(S)C1(CC)CC1  1.07 ± 0.02